Ring closure (ring of 6), calculated (electronic energies, gas phase; machine-learned potential)

reaction energy, barrier in kcal/mol
- C=N/C(CC)=C(/C)C#CC → CCC1=NCC(C)=C=C1C: 4 ± 1, 30 ± 1
- C#CSC(O)(C=C)/N=N/C → C=CC1(O)[N-]N(C)C=C=[S+]1: 3 ± 1, 21 ± 1
- C=NCC(=O)/C(C)=N\C(=S)Cl → C=NCC1=C(C)N=C(Cl)SO1: 11 ± 1, 37 ± 2
- C=NC#CC(=O)O → OC1=C=C=NCO1: 45 ± 1, 53 ± 1